Calculated relative energies of isomers, kcal/mol (gas phase, no zero-point energy; best shapes found; machine-learned potential)

CC1=C(SN)CCPO1 < C=C1OPCCC1SN < C/C(O)=C(/CC=P)SN < C=C=C(CCPO)SN < CC1=[O+][P-]CCC1SN < CC1O[P-]CC/C1=[S+]\N
0, 6 ± 1, 29 ± 1, 30 ± 1, 32 ± 1, 42 ± 2